Calculated relative energies of isomers, kcal/mol (electronic energies, gas phase; best shapes found; ±0.6 kcal/mol)

CCC(P)N(C)C=O  0
CN1[C@@H](O)CC[C@@H]1P  9
CNC(P)CCC=O  17
C[NH+]1C(P)[CH-]CC1O  70

CC/N=C(/CC)C(C)=N  0
C=N/C(CC)=C(/C)NC  9
CCC1=NCC1(C)NC  14
C/N=C1\CCC1(C)NC  15